Calculated reactions, lowest barriers found (gas phase, electronic energies; reactants and products apart; closed-shell steps only)

From C=C(N)/C(C)=C(/S)OCC
* C=C(N)/C(C)=C(/[S-])[OH+]CC, barrier 1.60 ± 0.03 eV   energy change 1.43 ± 0.03 eV
* C=C(N)C(C)=C=S.CCO, barrier 1.65 ± 0.03 eV   energy change 0.73 ± 0.03 eV
* CCC/C(N)=C(/C)C(=O)S, barrier 2.19 ± 0.03 eV   energy change -1.34 ± 0.03 eV
* C=C(N)/C(C)=C/S.CC=O, barrier 4.31 ± 0.03 eV   energy change 0.24 ± 0.03 eV

---

From C#CN=C=S.C/C=C(/S)C#N
* C#C.C/C(SC#N)=C(/S)C#N, barrier 3.36 ± 0.09 eV   energy change 0.11 ± 0.03 eV